Calculated barriers for different R in [R]COCOC (electronic energies, gas phase; products apart; closed-shell steps only; lowest routes found; ±0.5 kcal/mol)

R = carboxymethyl: COCOCCC(=O)O → COC.O=CCC(=O)O

| R | barrier (kcal/mol) | reaction energy (kcal/mol) |
|---|---|---|
| fluoro | 72 | 4 |
| carboxymethyl | 74 | 12 |
| carboxy | 74 | 14 |
| hydroxy | 74 | -3 |
| propargyl | 75 | 11 |
| methylsulfonyl | 76 | 20 |
| formyl | 76 | 16 |
| cyclobutyl | 76 | 9 |
| dimethylphosphino | 76 | 12 |
| fluoromethyl | 76 | 14 |
| isopropyl | 76 | 9 |
| chloromethyl | 76 | 14 |
| 2-furyl | 76 | 9 |
| methylthio | 77 | 5 |
| trimethylsilyl | 77 | 18 |
| cyanomethyl | 77 | 16 |
| 4-methoxyphenyl | 77 | 7 |
| 4-fluorophenyl | 77 | 9 |
| 2-thienyl | 78 | 8 |
| ethyl | 78 | 10 |
| isopropenyl | 78 | 8 |
| hydroxymethyl | 78 | 12 |
| propynyl | 79 | 13 |
| methyl | 79 | 12 |
| benzyl | 80 | 12 |